Calculated reactions, lowest barriers found (electronic energies, gas phase; products apart)

From CC1(C(N)=O)CC1=O
→ CC(=C=O)CC(N)=O: energy change -17.8 ± 0.6 kcal/mol, barrier 27.8 ± 0.6 kcal/mol
→ C/C(C=C=O)=C(\N)O: energy change 2.0 ± 0.6 kcal/mol, barrier 30.1 ± 0.6 kcal/mol
→ C=C(C)C(N)=O.[C-]#[O+]: energy change -18.7 ± 0.6 kcal/mol, barrier 30.5 ± 0.6 kcal/mol
→ CC1=C(N)OCC1=O: energy change -22.8 ± 0.6 kcal/mol, barrier 33.7 ± 2.1 kcal/mol
→ C=C(C(C)=O)C(N)=O: energy change -27.1 ± 0.6 kcal/mol, barrier 43.8 ± 0.6 kcal/mol
→ CC1(C(=N)O)CC1=O: energy change 12.8 ± 0.6 kcal/mol, barrier 46.8 ± 0.6 kcal/mol